Easiest reactions found, calculated (electronic energies, gas phase; products apart; closed-shell steps only; machine-learned potential, ±2 kJ/mol)

Reactant: CCC1[BH2-]C1=C=[NH2+]
Product: CCC1[BH-]2C(=[NH2+])C21
Barrier: 170 kJ/mol
Reaction energy: -106 kJ/mol

Reactant: CCC1[BH2-]C1=C=[NH2+]
Product: BC=C=CN.C=C
Barrier: 255 kJ/mol
Reaction energy: +98 kJ/mol

Reactant: CCC1[BH2-]C1=C=[NH2+]
Product: [BH2-]=C(C=C=[NH2+])CC
Barrier: 270 kJ/mol
Reaction energy: +53 kJ/mol

Reactant: COC(=N)Cc1ccc(N)cc1
Product: CO.N#CCc1ccc(N)cc1
Barrier: 279 kJ/mol
Reaction energy: +60 kJ/mol

Reactant: COC(=N)Cc1ccc(N)cc1
Product: COC(=N)CC1=CCC(=N)C=C1
Barrier: 340 kJ/mol
Reaction energy: +115 kJ/mol

Reactant: COC(=N)Cc1ccc(N)cc1
Product: COC#N.Cc1ccc(N)cc1
Barrier: 436 kJ/mol
Reaction energy: +123 kJ/mol

Reactant: C=CCC(=N)OC
Product: C=CC.COC#N
Barrier: 238 kJ/mol
Reaction energy: +117 kJ/mol

Reactant: C=CCC(=N)OC
Product: C=CCC(=O)NC
Barrier: 244 kJ/mol
Reaction energy: -69 kJ/mol

Reactant: C=CCC(=N)OC
Product: C=CCC#N.CO
Barrier: 276 kJ/mol
Reaction energy: +56 kJ/mol

Reactant: C=CCC(=N)OC
Product: C=CC=C=N.CO
Barrier: 322 kJ/mol
Reaction energy: +150 kJ/mol

Reactant: C=CCC(=N)OC
Product: COC1=NC(C)C1
Barrier: 365 kJ/mol
Reaction energy: +30 kJ/mol

Reactant: C=CCC(=N)OC
Product: COC1=NCCC1
Barrier: 388 kJ/mol
Reaction energy: -53 kJ/mol